Isomers by computed energy, kcal/mol (gas phase, electronic energies; best shapes found; machine-learned potential, ±0.6 kcal/mol)

| isomer | energy |
|---|---|
| CSC/N=C/c1cccs1 | 0 |
| CS[C@H]1N[C@H]1c1cccs1 | 15 |
| CSC1N/C1=C1\C=CCS1 | 39 |

---

| isomer | energy |
|---|---|
| CCCC(C)(N=O)OC | 0 |
| CC[C@H](N=O)[C@H](C)OC | 4 |
| CCCC1(C)OC[NH+]1[O-] | 13 |

---

| isomer | energy |
|---|---|
| CC1=CC(C#N)NC1 | 0 |
| C=C(C)CC(=N)C#N | 6 |
| CC(C)=C/N=C/C#N | 6 |
| C=C1CC(=N)[C@@H]2N[C@H]12 | 19 |
| C=C(C)[C@H]1N[C@H]1C#N | 21 |

---

| isomer | energy |
|---|---|
| C=C/C=C(C)/N=C\Cl | 0 |
| CC=C=C(C)/N=C/Cl | 16 |
| CC(/N=C\Cl)=C1CC1 | 19 |
| C=C(NCCl)C1=CC1 | 35 |
| C/C(=N/CCl)C1=CC1 | 36 |
| CC(NCCl)=C1C=C1 | 46 |

---

| isomer | energy |
|---|---|
| BON(F)OSOC(C)F | 0 |
| BON(F)OSC(F)OC | 7 |
| BON(F)OSC(C)OF | 73 |

---

| isomer | energy |
|---|---|
| O=C1CSC(Cl)C(=O)N1 | 0 |
| O=C1CSC(Cl)C(O)=N1 | 18 |
| OC1=NC(O)=C(Cl)SC1 | 26 |
| OC1=CSC(Cl)C(O)=N1 | 27 |